Isomers by computed energy, eV (gas phase, no zero-point energy; best shapes found; ±0.02 eV)

CC(=N)[C@]1(N)N[C@@H]1C < CC1=C(N)C(C)NN1 < C=C/C(N)=C(/C)NN < CC1=[NH+][N-][C@H](C)[C@@H]1N
0.00, 0.23, 0.85, 0.94

---

CC1C(=O)C(Cl)=C1Cl < CC=C=C(Cl)C(=O)Cl < C/C=C(\Cl)C(Cl)=C=O < C[C@H]1[C@@]2(Cl)C(=O)[C@@]12Cl < C=CC1(Cl)C(O)=C1Cl
0.00, 0.26, 0.27, 1.22, 1.82